[1,4] hydrogen shift, calculated (gas phase, no zero-point energy; closed-shell steps only; machine-learned potential)

(barrier, reaction energy; kcal/mol)
C=NN(C=S)CC=O | C=N[N+](/C=C\[O-])=C/S | 31.8 ± 0.6 | 29.7 ± 0.6
C=NC(=N)N=C=C=NC(C)C | C=NC(=N)/N=C\[C]N=C(C)C | 38.9 ± 0.8 | -4.0 ± 0.8
C/C=C1\CC(=O)C(C)N1C | CCC1=[N+](C)C(C)=C([O-])C1 | 71.9 ± 0.7 | 16.6 ± 0.7
C=C=C=C(NC)C(C)=O | C=C=C/C(=[NH+]/C)C(=C)[O-] | 54.1 ± 0.6 | 26.4 ± 0.6
C=C1C(C)CSN1C | [CH2-][N+]1=C(C)C(C)CS1 | 48.9 ± 0.6 | 26.9 ± 0.6
C=C(C=S)N1CN1 | C/C(=C/[S-])[N+]1=NC1 | 46.2 ± 0.5 | 8.4 ± 0.5
C/C=C(/Cl)C#CO | C=C/C(Cl)=C/[C]O | 56.7 ± 0.5 | 20.6 ± 0.5
C=C(C)/C(=C\F)NC | C=[NH+][C-](CF)C(=C)C | 72.6 ± 2.1 | 19.4 ± 0.6
CNC(=C=CBr)N(C)N | CN[C-](/C=C/Br)[N+](C)=N | 30.7 ± 0.6 | 0.3 ± 0.6
C#C/C(=C/CC)OCF | C#C[C-](CCC)/[O+]=C/F | 79.9 ± 2.1 | 48.5 ± 2.1